Reactions found by calculation (gas phase, electronic energies; products apart; closed-shell steps only; from a machine-learned potential)

reactant: C[CH:1]([NH2:2])[O:3]/C=[N:4]/C[SiH3]
product: C[CH:1]=[NH:2].[SiH3]C[NH:4]C=[O:3]
bonds: broken C1-O3, N2-H5; formed N4-H5
barrier: 24.3 ± 0.6 kcal/mol
reaction energy: 6.9 ± 0.6 kcal/mol

reactant: N[CH:2]([CH3:1])[O:3]/C=[N:4]/C[SiH3]
product: N[CH:2]=[CH2:1].[SiH3]C[NH:4]C=[O:3]
bonds: broken C1-H5, C2-O3; formed N4-H5
barrier: 38.0 ± 0.6 kcal/mol
reaction energy: 9.9 ± 0.6 kcal/mol

reactant: C[CH:1](N)[O:2]/C=[N:3]/C[SiH3]
product: C[CH:1](N)[N:3](C=[O:2])C[SiH3]
bonds: broken C1-O2; formed C1-N3
barrier: 38.5 ± 0.6 kcal/mol
reaction energy: -10.5 ± 0.6 kcal/mol

reactant: CC(N)O/C=[N:1]/[CH2:2][SiH3:3]
product: CC(N)O/C=[N:1]\[SiH2:3][CH3:2]
bonds: broken N1-C2, Si3-H4; formed N1-Si3, C2-H4
barrier: 78.4 ± 0.6 kcal/mol
reaction energy: -25.6 ± 0.6 kcal/mol

reactant: N[C@H]1O[C@@H]2C[N:1](O1)[C@H]2[SH:2]
product: NC1OC2C[NH+:1](O1)C2[S-:2]
bonds: broken S2-H3; formed N1-H3
barrier: 31.5 ± 0.6 kcal/mol
reaction energy: 14.8 ± 0.6 kcal/mol

reactant: N[C@H]1O[C@@H]2C[N:1]([O:2]1)[C@H:3]2S
product: N[C@@H](O[C@@H]1C[N:1]=[C:3]1S)[OH:2]
bonds: broken N1-O2, C3-H4; formed O2-H4
barrier: 48.0 ± 2.1 kcal/mol
reaction energy: -41.3 ± 0.7 kcal/mol

reactant: N[C@H]1O[C@@H]2C[N:1]([O:2]1)[C@H:3]2[SH:4]
product: N[C@H]1O[C@@H]2C[N:1]([SH:4])[C@@H:3]2[O:2]1
bonds: broken N1-O2, C3-S4; formed N1-S4, O2-C3
barrier: 48.5 ± 0.6 kcal/mol
reaction energy: -39.7 ± 0.6 kcal/mol

reactant: S[C@H]1[C@H]2CN1[O:3][C@@H:2]([NH2:1])O2
product: S[C@H]1[C@H](O[CH:2]=[NH:1])CN1[OH:3]
bonds: broken N1-H4, C2-O3; formed O3-H4
barrier: 54.5 ± 0.6 kcal/mol
reaction energy: -8.2 ± 0.6 kcal/mol

reactant: S[C@H]1[C@H]2CN1O[C@@H:2]([NH2:1])[O:3]2
product: S[C@H]1[C@H]([OH:3])CN1O[CH:2]=[NH:1]
bonds: broken N1-H4, C2-O3; formed O3-H4
barrier: 58.4 ± 0.6 kcal/mol
reaction energy: -7.7 ± 0.6 kcal/mol

reactant: N[C@@H]1ON2C[C@@H:1](O1)[C@@H:2]2[SH:3]
product: NC1ON([CH:2]=[S:3])C[CH2:1]O1
bonds: broken C1-C2, S3-H4; formed C1-H4
barrier: 66.2 ± 0.7 kcal/mol
reaction energy: -30.6 ± 0.7 kcal/mol

reactant: CCC1CC[S:1][C:2]1=[NH:3]
product: CCC(CC[SH:1])[C:2]#[N:3]
bonds: broken S1-C2, N3-H4; formed S1-H4
barrier: 67.6 ± 0.6 kcal/mol
reaction energy: 5.8 ± 0.6 kcal/mol

reactant: CC[CH:1]1CC[S:2][C:3]1=N
product: CC[C:1](CC[SH:2])=[C:3]=N
bonds: broken C1-H4, S2-C3; formed S2-H4
barrier: 82.3 ± 0.6 kcal/mol
reaction energy: 32.8 ± 0.6 kcal/mol

reactant: CCC1C(=[NH:4])[S:3][CH2:2][CH2:1]1
product: CCC(C(=[S:3])[NH2:4])[CH:1]=[CH2:2]
bonds: broken C1-H5, C2-S3; formed N4-H5
barrier: 92.7 ± 0.6 kcal/mol
reaction energy: 10.7 ± 0.6 kcal/mol

reactant: CC[CH:1]1CCS[C:2]1=[NH:3]
product: CC[CH2:1]CCS[C:2]#[N:3]
bonds: broken C1-C2, N3-H4; formed C1-H4
barrier: 100.2 ± 0.6 kcal/mol
reaction energy: 10.3 ± 0.6 kcal/mol

reactant: C[C@H]1C[C@H](C(=[CH2:1])[SH:2])NO1
product: C[C@H]1C[C@H](C([CH3:1])=[S:2])NO1
bonds: broken S2-H3; formed C1-H3
barrier: 56.0 ± 0.6 kcal/mol
reaction energy: -5.3 ± 0.6 kcal/mol

reactant: C=C(S)[C@H]1C[C@H:1]([CH3:2])[O:3]N1
product: C=C(S)C(C[CH:1]=[CH2:2])N[OH:3]
bonds: broken C1-O3, C2-H4; formed O3-H4
barrier: 69.2 ± 0.6 kcal/mol
reaction energy: 14.1 ± 0.6 kcal/mol

reactant: C=CC1=[N:1][SiH2]CS[C:2](F)([CH3:3])[O:4]1
product: C=CC([NH:1][SiH2]CS[C:2](F)=[CH2:3])=[O:4]
bonds: broken C2-O4, C3-H5; formed N1-H5
barrier: 56.3 ± 0.8 kcal/mol
reaction energy: 0.3 ± 0.8 kcal/mol

reactant: C=CC1=N[SiH2]CS[C:1]([CH3:2])([F:3])O1
product: C=CC1=N[SiH2]CS[C:1](=[CH2:2])O1.[FH:3]
bonds: broken C1-F3, C2-H4; formed F3-H4
barrier: 56.9 ± 0.8 kcal/mol
reaction energy: 19.5 ± 0.8 kcal/mol

reactant: C=[CH:1]C1=[N:2][SiH2]CSC(C)(F)O1
product: C=[C:1]=C1OC(C)(F)SC[SiH2][NH:2]1
bonds: broken C1-H3; formed N2-H3
barrier: 70.1 ± 0.8 kcal/mol
reaction energy: 24.6 ± 0.8 kcal/mol

reactant: C=CC1=N[SiH2:1][CH2:2][S:3]C(C)(F)O1
product: C=CC1=N[Si@H:1]([CH3:2])[S:3][C@@](C)(F)O1
bonds: broken Si1-H4, C2-S3; formed Si1-S3, C2-H4
barrier: 81.1 ± 0.8 kcal/mol
reaction energy: -32.1 ± 0.8 kcal/mol

reactant: C[C@H]1O[C@@H]1CC(=O)C([NH2:1])=[O:2]
product: C[C@H]1O[C@@H]1CC(=O)C(=[NH:1])[OH:2]
bonds: broken N1-H3; formed O2-H3
barrier: 50.5 ± 0.7 kcal/mol
reaction energy: 13.2 ± 0.7 kcal/mol

reactant: C[C@H]1[O:1][C@@H:2]1[CH2:3]C(=O)C(N)=O
product: CC([OH:1])/[CH:2]=[CH:3]/C(=O)C(N)=O
bonds: broken O1-C2, C3-H4; formed O1-H4
barrier: 52.2 ± 0.7 kcal/mol
reaction energy: -11.3 ± 0.7 kcal/mol

reactant: NC(=O)C(=O)C[C@@H]1[C@@H:2]([CH3:1])[O:3]1
product: NC(=O)C(=O)CC([CH:2]=[CH2:1])[OH:3]
bonds: broken C1-H4, C2-O3; formed O3-H4
barrier: 62.1 ± 0.7 kcal/mol
reaction energy: -9.1 ± 0.7 kcal/mol

reactant: C[C@H]1O[C@@H]1[CH2:1]C(C(N)=O)=[O:2]
product: C[C@H]1O[C@@H]1/[CH:1]=C(/C(N)=O)[OH:2]
bonds: broken C1-H3; formed O2-H3
barrier: 74.2 ± 0.7 kcal/mol
reaction energy: 2.2 ± 0.7 kcal/mol